Calculated reactions, lowest barriers found (gas phase, no zero-point energy)

FCOC(=S)CC1CO1

| product | barrier (kcal/mol) | reaction energy (kcal/mol) | kind |
|---|---|---|---|
| OC/C=C/C(=S)OCF | 54.9 ± 0.6 | -13.4 ± 0.6 |  |
| OC/C=C\C(=S)OCF | 56.9 ± 0.6 | -11.2 ± 0.6 |  |
| O=CCCC(=S)OCF | 60.3 ± 2.1 | -22.9 ± 0.6 |  |
| CC(=O)CC(=S)OCF | 61.4 ± 2.1 | -28.4 ± 0.6 |  |